Lowest calculated barriers found (electronic energies, gas phase; products apart; closed-shell steps only; from a machine-learned potential)

{"reactant": "OCC#Cc1ccccc1", "reactions_kj_mol": [{"product": "C(=C1/CO1)/c1ccccc1", "barrier": 336, "reaction_energy": 24, "error": 2}, {"product": "C=C=C=C1C=CC=CC1O", "barrier": 422, "reaction_energy": 153, "error": 3, "type": "[1,5] shift of a group"}, {"product": "C1#C[C@@H]2C=CC=C[C@H]2OC1", "barrier": 506, "reaction_energy": 272, "error": 2}]}

* * *

{"reactant": "C=CC#CCC(F)(F)F", "reactions_kj_mol": [{"product": "CC=C=C=CC(F)(F)F", "barrier": 304, "reaction_energy": 42, "error": 3, "type": "[1,5] hydrogen shift"}, {"product": "C=CC#CC=C(F)F.F", "barrier": 307, "reaction_energy": 117, "error": 3, "type": "loss of hydrogen fluoride"}, {"product": "FC(F)(F)CC=C1C=C1", "barrier": 465, "reaction_energy": 99, "error": 3}]}

* * *

{"reactant": "OB(O)C#CCc1ccccc1", "reactions_kj_mol": [{"product": "OB(O)C#C[C@H]1[C@H]2C=CC=C[C@@H]12", "barrier": 312, "reaction_energy": 145, "error": 9}, {"product": "OB(O)C#C/C=C1/C=CC=CC1", "barrier": 394, "reaction_energy": 99, "error": 4, "type": "hydrogen shift"}]}

* * *

{"reactant": "CC#CCF", "reactions_kj_mol": [{"product": "C=C=C(C)F", "barrier": 279, "reaction_energy": 2, "error": 1, "type": "[1,3] shift of a group"}, {"product": "C=C=C=C.F", "barrier": 306, "reaction_energy": 86, "error": 2, "type": "loss of hydrogen fluoride"}, {"product": "CC1=C(F)C1", "barrier": 336, "reaction_energy": 94, "error": 9}, {"product": "C=C=C=CF.[H][H]", "barrier": 366, "reaction_energy": 196, "error": 2, "type": "loss of hydrogen"}]}

* * *

{"reactant": "C=CCCC#CCF", "reactions_kj_mol": [{"product": "C=C=C.C=C=CCF", "barrier": 293, "reaction_energy": 144, "error": 2}, {"product": "C=C=C=CCC=C.F", "barrier": 306, "reaction_energy": 74, "error": 2, "type": "loss of hydrogen fluoride"}]}

* * *

{"reactant": "COCCC#CC(C)=O", "reactions_kj_mol": [{"product": "C=CC#CC(C)=O.CO", "barrier": 254, "reaction_energy": 62, "error": 2, "type": "loss of methanol"}, {"product": "COCC=C=C=C(C)O", "barrier": 256, "reaction_energy": 67, "error": 2, "type": "[1,5] hydrogen shift"}, {"product": "C=C(O)C#CCCOC", "barrier": 287, "reaction_energy": 40, "error": 2, "type": "[1,3] hydrogen shift"}, {"product": "COC1CC1=C=C(C)O", "barrier": 328, "reaction_energy": 118, "error": 2}]}